Easiest reactions found, calculated (gas phase, no zero-point energy; relative to separate molecules; products apart, ions in contact; closed-shell steps only; from a machine-learned potential)

{"reactant": "CC(C)=NC=O.OPCCS", "reactions_kcal_mol": [{"product": "CC(C)=NC(O)SCCPO", "barrier": 30.8, "reaction_energy": -6.4, "error": 0.8, "type": "addition"}, {"product": "CC(C)N(C=O)P(O)CCS", "barrier": 35.3, "reaction_energy": -40.0, "error": 0.8, "type": "addition"}, {"product": "CC(C)/N=C\\OSCCPO", "barrier": 54.8, "reaction_energy": 5.4, "error": 2.1, "type": "addition"}]}

{"reactant": "O=C=C=C=C=NO", "reactions_kcal_mol": [{"product": "O=C=C=C=CN=O", "barrier": 41.1, "reaction_energy": -4.8, "error": 0.5, "type": "[1,3] hydrogen shift"}]}

{"reactant": "C=C1CC(C)(C)ON1C", "reactions_kcal_mol": [{"product": "C=NC(=C)CC(C)(C)O", "barrier": 57.6, "reaction_energy": -24.9, "error": 0.6}, {"product": "C=C(C)CC(=C)N(C)O", "barrier": 66.5, "reaction_energy": 16.9, "error": 0.6}, {"product": "C=C(C)C/C(C)=[N+](/C)[O-]", "barrier": 69.6, "reaction_energy": 11.5, "error": 0.7}]}

{"reactant": "C[C@@H](CBr)[C@@H](N)[C@H](C)SC=N", "reactions_kcal_mol": [{"product": "C/C=C(\\N)C(C)CBr.NC=S", "barrier": 42.1, "reaction_energy": 5.2, "error": 0.8}, {"product": "C=C(C)[C@@H]([NH3+])[C@H](C)SC=N.[Br-]", "barrier": 61.6, "reaction_energy": 3.3, "error": 0.8, "type": "loss of bromide"}, {"product": "C#N.C[C@@H](CBr)[C@@H](N)[C@H](C)S", "barrier": 68.1, "reaction_energy": 10.0, "error": 0.8, "type": "loss of hydrogen cyanide"}, {"product": "C[C@@H](CBr)[C@@H](N)[C@H](C)S.[C-]#[NH+]", "barrier": 70.8, "reaction_energy": 25.2, "error": 0.8}, {"product": "C/C(=C/C(C)CBr)SC=N.N", "barrier": 72.1, "reaction_energy": 12.0, "error": 0.8, "type": "loss of ammonia"}]}

{"reactant": "CSSC#COC1=C(O)CC1", "reactions_kcal_mol": [{"product": "C=S.OC1=C(OC=C=S)CC1", "barrier": 36.0, "reaction_energy": 18.6, "error": 0.9}, {"product": "C#CSSC.O=C1CCC1=O", "barrier": 65.7, "reaction_energy": -11.1, "error": 2.2}, {"product": "CCC(=C=O)OC#CSSC", "barrier": 80.2, "reaction_energy": -0.3, "error": 0.8}]}

{"reactant": "CC1CNCS1.N1S[C@H]2S[C@@H]12", "reactions_kcal_mol": [{"product": "CC1CNC[S+]1SC([S-])C=N", "barrier": 0.8, "reaction_energy": -9.0, "error": 0.8}]}

{"reactant": "C=C(C)C(=S)[C@H](C)[C@H](O)F", "reactions_kcal_mol": [{"product": "C=C(C)C(=S)C(C)C=O.F", "barrier": 46.1, "reaction_energy": 9.4, "error": 0.7, "type": "loss of hydrogen fluoride"}, {"product": "C[C@H]1C(=S)C(C)(C)O[C@@H]1F", "barrier": 54.3, "reaction_energy": -15.7, "error": 0.7}, {"product": "C=C(C)C(=S)/C(C)=C\\O.F", "barrier": 58.8, "reaction_energy": 8.0, "error": 0.7, "type": "loss of hydrogen fluoride"}, {"product": "C=C(C)C(=S)/C(C)=C/F.O", "barrier": 69.8, "reaction_energy": 16.8, "error": 0.7, "type": "loss of water"}, {"product": "C=C(C)[C@H]1SO[C@H](F)[C@H]1C", "barrier": 79.3, "reaction_energy": 5.7, "error": 0.7}]}

{"reactant": "CCP1NC1NC", "reactions_kcal_mol": [{"product": "CC[P-]N/C=[NH+]\\C", "barrier": 18.6, "reaction_energy": 12.2, "error": 0.5, "type": "ring opening"}, {"product": "CCP(N)/C=N/C", "barrier": 29.4, "reaction_energy": -17.8, "error": 0.5}, {"product": "CCP(=N)=CNC", "barrier": 30.0, "reaction_energy": 11.6, "error": 0.5, "type": "ring opening"}, {"product": "CCP1=CN=1.CN", "barrier": 49.4, "reaction_energy": 22.7, "error": 0.5, "type": "loss of methylamine"}, {"product": "CCPC(=N)NC", "barrier": 55.8, "reaction_energy": -13.9, "error": 2.1}]}

{"reactant": "C#CO[Si](C)(F)OC", "reactions_kcal_mol": [{"product": "CO[Si](C)(F)C=C=O", "barrier": 40.0, "reaction_energy": -14.5, "error": 0.6, "type": "[1,3] shift of a group"}, {"product": "C=C=O.C=[Si](F)OC", "barrier": 68.5, "reaction_energy": 60.3, "error": 0.6, "type": "loss of ketene"}]}

{"reactant": "C=C(/C=N\\NC)P(C)C", "reactions_kcal_mol": [{"product": "C/N=N\\C=C(/C)P(C)C", "barrier": 46.0, "reaction_energy": 5.7, "error": 0.6, "type": "[1,5] hydrogen shift"}]}

{"reactant": "OC1(Br)C=COC1", "reactions_kcal_mol": [{"product": "Br.O=C1C=COC1", "barrier": 16.8, "reaction_energy": 1.9, "error": 0.5, "type": "loss of hydrogen bromide"}, {"product": "Br.Oc1ccoc1", "barrier": 22.0, "reaction_energy": 7.2, "error": 0.5, "type": "loss of hydrogen bromide"}, {"product": "O[C@H]1C=CO[C@H]1Br", "barrier": 58.6, "reaction_energy": 1.9, "error": 0.6}, {"product": "Brc1ccoc1.O", "barrier": 65.7, "reaction_energy": 1.2, "error": 0.5, "type": "loss of water"}, {"product": "O=C/C=C(/Br)CO", "barrier": 70.8, "reaction_energy": 4.6, "error": 0.5}]}

{"reactant": "C=CC(O)O/C(C)=C/N", "reactions_kcal_mol": [{"product": "C=CC=O.CC(=O)CN", "barrier": 32.3, "reaction_energy": -3.6, "error": 0.6}, {"product": "C/C(O)=C\\N.C=CC=O", "barrier": 43.1, "reaction_energy": 8.0, "error": 0.6}, {"product": "C=C1O[C@H](O)[C@@H](C)[C@H]1N", "barrier": 47.5, "reaction_energy": -23.8, "error": 0.7}, {"product": "CC(=O)C(N)C/C=C/O", "barrier": 52.5, "reaction_energy": -18.5, "error": 0.6, "type": "[3,3] sigmatropic shift"}, {"product": "C=C=CO/C(C)=C/N.O", "barrier": 78.1, "reaction_energy": 32.8, "error": 0.6, "type": "loss of water"}, {"product": "CC1=C(N)[C@H](C)[C@H](O)O1", "barrier": 88.2, "reaction_energy": -24.3, "error": 0.7}]}